Calculated relative energies of isomers, kcal/mol (electronic energies, gas phase; best shapes found; from a machine-learned potential, ±0.6 kcal/mol)

| isomer | energy |
|---|---|
| Cc1nc(=N)n(C)s1 | 0 |
| CC(=N)SN(C)C#N | 20 |
| CN=C=NNC(C)=S | 32 |

| isomer | energy |
|---|---|
| CC[C@]1(C)P[C@@]1(Cl)CC | 0 |
| CC[C@]1(C)P[C@]1(Cl)CC | 0 |
| C/C=C(\Cl)C(C)(P)CC | 2 |

| isomer | energy |
|---|---|
| C=C1CC=CC(Br)(NN)S1 | 0 |
| CC(=S)C/C=C\C(Br)=N\N | 1 |
| NN/C(Br)=C\C1CC(=S)C1 | 22 |
| C=C([S-])C/C=C\C(Br)=[NH+]\N | 37 |
| C=C1[CH-]C=CC(Br)([NH2+]N)S1 | 40 |

| isomer | energy |
|---|---|
| CB(C)C(=N)CC(C)C | 0 |
| CC1C=C([B-](C)(C)[NH3+])C1 | 6 |
| C[BH-](C)[NH+]=C1CC(C)C1 | 10 |
| CB(C)C[C@@H]1C[C@@H](N)C1 | 10 |
| CB(C)[C@@]1(N)C[C@@H](C)C1 | 11 |